Calculated reaction path (gas phase, electronic energies; ±0.6 kcal/mol)

C/C(F)=N/OC1CC1 → C=C(F)NOC1CC1 ([1,3] hydrogen shift)

16
reactant, positions in Å
C 2.788 -1.404 0.606
C 1.738 -0.364 0.698
F 1.839 0.431 1.765
N 0.812 -0.234 -0.159
O -0.040 0.825 0.159
C -1.073 0.863 -0.787
C -2.352 1.401 -0.254
C -2.224 -0.065 -0.596
H 3.770 -0.936 0.574
H 2.749 -2.045 1.485
H 2.634 -1.997 -0.286
H -0.749 1.115 -1.787
H -2.945 2.035 -0.894
H -2.353 1.663 0.793
H -2.148 -0.758 0.227
H -2.727 -0.436 -1.475

16
transition state, 70.0 kcal/mol above the reactant
C 2.702 -1.436 0.685
C 1.511 -0.767 1.024
F 0.944 -0.607 2.200
N 0.930 -0.369 -0.088
O 0.209 0.850 0.012
C -0.889 0.799 -0.860
C -2.072 1.573 -0.398
C -2.103 0.062 -0.406
H 3.509 -0.786 0.369
H 2.998 -2.338 1.204
H 1.954 -0.974 -0.589
H -0.621 0.797 -1.908
H -2.646 2.110 -1.138
H -1.978 2.055 0.561
H -2.028 -0.433 0.551
H -2.701 -0.442 -1.149

16
product, 16.4 kcal/mol relative to the reactant
C 2.684 -1.329 1.046
C 1.439 -1.014 0.705
F 0.415 -1.276 1.518
N 1.007 -0.501 -0.514
O 0.373 0.770 -0.300
C -0.885 0.765 -0.919
C -1.905 1.604 -0.231
C -2.019 0.097 -0.217
H 3.502 -1.051 0.403
H 2.878 -1.884 1.948
H 1.813 -0.311 -1.099
H -0.849 0.747 -2.000
H -2.588 2.175 -0.841
H -1.590 2.077 0.686
H -1.776 -0.404 0.706
H -2.780 -0.369 -0.823

Bond lengths, start to saddle to product (Å; atoms in order): C1–H11 1.08, 1.55, 2.53; N4–H11 2.54, 1.29, 1.01